Loss of ketene: 9 computed examples (gas phase, electronic energies; products apart; closed-shell steps only; ±0.5 kcal/mol)

reaction energy, barrier in kcal/mol
C#COCPC → C=C=O.C=PC: -19.1, 24.2
C#CO[C@](C)(OC)[C@@H](C)CC → C=C(OC)C(C)CC.C=C=O: -12.9, 27.7
C#CO[C@](C)(OC)[C@@H](C)CC → C=C=O.CC/C(C)=C(\C)OC: -9.8, 28.3
C/N=C(/O)C=C=O → C=C=O.CN=C=O: 7.6, 58.7
C=CO[C@H](N=N)[C@@H](C)ONC → C=C=O.CNOC(C)/C=N\N: -0.6, 62.4
C#CC(=S)C(C)=O → C=C=C=S.C=C=O: 25.8, 67.0
CC(=O)P1CCCCC12BC2 → B1CC12CCCCP2.C=C=O: 31.4, 79.9
CC(=O)[C@]1(C)NC[C@@]1(C)C#N → C=C=O.C[C@H]1NC[C@@]1(C)C#N: 29.7, 89.1
CCCC(F)(C=C=O)CO → C=C=O.CCC/C(F)=C\O: 27.1, 94.5